Easiest computed reactions found for CP(C)c1ccccn1, by partner (electronic energies, gas phase; relative to separate molecules; from a machine-learned potential, ±3 kJ/mol)

| partner | products | barrier (kJ/mol) | reaction energy (kJ/mol) |
|---|---|---|---|
| nitrone | CN1C[C@@H]2C(P(C)C)=NC=C[C@@H]2O1 | 94 | -3 |
| methylborane | CBC1(P(C)C)CC=CC=N1 | 79 | -2 |
| dimethylborane | CB(C)[C@@H]1C=CC=N[C@H]1P(C)C | 90 | 2 |
| ethanol | CCOC1C=CC=C(P(C)C)N1 | 177 | 38 |
| hydrogen sulfide | CP(C)C1=CC=CC(S)N1 | 109 | 29 |
| hydrogen bromide | CP(C)C1(Br)C=CCC=N1 | 144 | 50 |